Lowest calculated barriers found (gas phase, no zero-point energy; products apart; closed-shell steps only)

reactant: CCN(Cl)SOSF
product: CC/N=S(\Cl)OSF
barrier: 27.3 ± 2.1 kcal/mol
reaction energy: -13.1 ± 0.6 kcal/mol

---

reactant: CC1CC(C)(C)P1
product: C=CCC(C)(C)P
barrier: 56.8 ± 2.1 kcal/mol
reaction energy: +8.5 ± 0.5 kcal/mol

reactant: CC1CC(C)(C)P1
product: C=C(C)CC(C)P
barrier: 57.6 ± 2.1 kcal/mol
reaction energy: +6.4 ± 0.5 kcal/mol

reactant: CC1CC(C)(C)P1
product: C=CC.CC(C)=P
barrier: 69.6 ± 2.1 kcal/mol
reaction energy: +27.9 ± 0.5 kcal/mol

reactant: CC1CC(C)(C)P1
product: C=C(C)C.CC=P
barrier: 71.5 ± 2.1 kcal/mol
reaction energy: +27.6 ± 0.5 kcal/mol

reactant: CC1CC(C)(C)P1
product: C.CC1(C)CC=P1
barrier: 92.2 ± 2.1 kcal/mol
reaction energy: +20.8 ± 0.5 kcal/mol

---

reactant: C=C(C)[SiH2]O
product: C=C(C)[SiH]=O.[H][H]
barrier: 64.7 ± 0.3 kcal/mol
reaction energy: +43.0 ± 0.3 kcal/mol

reactant: C=C(C)[SiH2]O
product: C=CC.O=[SiH2]
barrier: 64.9 ± 0.4 kcal/mol
reaction energy: +45.4 ± 0.4 kcal/mol

reactant: C=C(C)[SiH2]O
product: CC1(C)O[SiH2]1
barrier: 68.7 ± 0.4 kcal/mol
reaction energy: +27.6 ± 0.3 kcal/mol

reactant: C=C(C)[SiH2]O
product: CC(C)=[SiH]O
barrier: 69.0 ± 0.4 kcal/mol
reaction energy: +22.6 ± 0.3 kcal/mol

reactant: C=C(C)[SiH2]O
product: CC1=C[SiH2]1.O
barrier: 81.6 ± 0.3 kcal/mol
reaction energy: +64.2 ± 0.3 kcal/mol

reactant: C=C(C)[SiH2]O
product: CC1=C[SiH]1O.[H][H]
barrier: 87.3 ± 0.4 kcal/mol
reaction energy: +43.9 ± 0.3 kcal/mol

reactant: C=C(C)[SiH2]O
product: C#CC.O[SiH3]
barrier: 90.4 ± 0.3 kcal/mol
reaction energy: +44.1 ± 0.4 kcal/mol

---

reactant: BrC1=CSCC=C1
product: C=C/C=C(/Br)C=S
barrier: 30.9 ± 0.5 kcal/mol
reaction energy: +17.6 ± 0.5 kcal/mol

reactant: BrC1=CSCC=C1
product: BrC1=CC=CSC1
barrier: 49.2 ± 0.5 kcal/mol
reaction energy: -1.4 ± 0.5 kcal/mol

reactant: BrC1=CSCC=C1
product: BrC1C=C[CH-][S+]=C1
barrier: 50.9 ± 0.5 kcal/mol
reaction energy: +27.1 ± 0.5 kcal/mol

reactant: BrC1=CSCC=C1
product: BrC1=CC[C@H]2S[C@@H]12
barrier: 66.5 ± 0.5 kcal/mol
reaction energy: +2.9 ± 0.5 kcal/mol

reactant: BrC1=CSCC=C1
product: Br.C1=CC=CSC=1
barrier: 80.0 ± 2.2 kcal/mol
reaction energy: +49.4 ± 0.5 kcal/mol